Calculated reactions (gas phase, electronic energies; relative to separate molecules; ±4 kJ/mol)

reactant: CC(Br)C1=[N:1][CH2:2]1.OC(SP)[CH:4]=[CH2:3]
product: C[C@@H](Br)C1=[CH:2][N:1]1[C@@H:4]([C@H](O)SP)[CH3:3]
bonds: broken C2–H5; formed N1–C4, H5–C3
barrier: 167 kJ/mol
reaction energy: 25 kJ/mol